Substitution at carbon, calculated (gas phase, no zero-point energy; relative to the pair in contact; products in contact; closed-shell steps only; machine-learned potential, ±0.7 kcal/mol)

barrier, reaction energy in kcal/mol
- C=[N+]([O-])[O-].Clc1ccccn1 → C=[N+]([O-])Oc1ccccn1.[Cl-]: 26, -8
- C=[N+]([O-])[O-].OCC(F)(F)F → F[C-](F)F.O=[N+]([O-])CCO: 74, 33
- C=CC(C)Br.C=[N+]([O-])[O-] → C=CC(C)C[N+](=O)[O-].[Br-]: 13, -40
- C=[N+]([O-])[O-].O=[N+]([O-])/C=C\Br → C=[N+]([O-])O/C=C/[N+](=O)[O-].[Br-]: 37, -17
- C=CC(C)Br.C=[N+]([O-])[O-] → C=CC(C)O[N+](=C)[O-].[Br-]: 13, -15
- C=[N+]([O-])[O-].O=[N+]([O-])/C=C\Br → O=[N+]([O-])/C=C\C[N+](=O)[O-].[Br-]: 14, -44